Isomers, calculated energies in kcal/mol (gas phase, no zero-point energy; best shapes found; machine-learned potential)

N=C=C1CCC[SiH2]1  0.0
N=C=C1CCC1[SiH3]  34.7 ± 0.5
N[C][C@@]12CC[C@@H]1[SiH2]2  64.7 ± 0.5
[NH+]#C[C@@H]1CC[C@H]1[SiH2-]  81.8 ± 2.1

CCCCNC=O  0.0
CCC1CNCO1  17.7 ± 0.5
CC/C=C/NCO  23.9 ± 0.5
C=NCC(O)CC  24.6 ± 0.5
[CH]NCC(O)CC  60.8 ± 0.5

NC[C@]1(N)C(F)=CC(=O)[C@H]1O  0.0
NC[C@@]1(N)C(=O)[C@H](O)C=C1F  6.7 ± 0.8
NC[C@]12N[C@@]1(F)C[C@@H](O)C2=O  16.9 ± 0.8
N/C=C(N)/C(F)=C\C(O)C=O  17.1 ± 0.8
C=C(F)C(N)(CN)C(=O)C=O  20.8 ± 0.8

CC/N=C(/CO)NC  0.0
CC/N=C(\NC)OC  4.1 ± 0.6
CCN/C(=N\C)OC  4.1 ± 0.6
CCNC1(NC)CO1  22.4 ± 0.6
CC[NH2+]C1(NC)[CH-]O1  85.8 ± 0.6

COC1=C(O)CCP1  0.0
COC1=C(O)PCC1  3.5 ± 0.6
COC1(P)CCC1=O  17.4 ± 0.6
CCC1(OC)PC1=O  26.1 ± 0.6
COC1(P)CC=C1O  31.3 ± 0.6
CO[C@@]12CC[C@]1(O)P2  31.4 ± 0.6

CN1P[C@@]2(C)CC[C@](C)(C2)S1  0.0
C=C1CCC(C)(C)SN(C)P1  15.2 ± 0.8
C=C(CCC(C)=S)PN(C)C  28.7 ± 0.8
C=C(CC=C(C)C)PN(C)S  34.4 ± 0.8
CN1P[C@H]2CC[C@@](C)(CC2)S1  56.3 ± 0.8

CCC(C)(CC#N)NC  0.0
CNC1(C)CCC(=N)C1  2.3 ± 0.6
C=C=NC(C)(CC)NC  27.4 ± 0.6

C/C(=C\CS)CCO  0.0
C=C(CCO)CCS  2.3 ± 0.6
CC1(CCS)CCO1  6.5 ± 0.6

CCC1=NN[C@@H](C)[C@H]1C  0.0
CCC(C)C1=NNCC1  2.3 ± 0.6
C=C/C(=N\N)C(C)CC  20.0 ± 0.6
C/C=C(\N=N)C(C)CC  22.3 ± 0.6

CC1C=C(C(=O)OC#N)SC1  0.0
C=CC/C=C(\S)C(=O)OC#N  20.4 ± 0.8
C[C@@H]1C[C@@H]1C(=C=O)SN=C=O  22.0 ± 0.8
C[C@@H]1C[C@@H]1C(=S)C(=O)OC#N  27.0 ± 0.8
CCCC1=C(C(=O)OC#N)S1  46.4 ± 0.8